Loss of methane, calculated (electronic energies, gas phase; products apart; closed-shell steps only)

barrier, reaction energy in eV
- CCCOC/N=N\C → C.CCCOC=[N+]=[N-]: 2.40 ± 0.09, 0.65 ± 0.02
- C/N=C(\OC)C(C)(Cl)CCl → C.C=NC(=O)C(C)(Cl)CCl: 2.82 ± 0.03, -0.06 ± 0.03
- CC(=O)/C(N)=C(/Cl)CN → C.NC1=C(Cl)CNC1=O: 2.99 ± 0.03, -0.61 ± 0.03
- CC(=O)/C(C)=C(/C)N(N)O → C.Cc1c(C)n(O)[nH]c1=O: 3.09 ± 0.03, -0.58 ± 0.03
- CC/C(F)=C(\N)Cl → C.C=C(F)C(=N)Cl: 3.14 ± 0.02, 0.62 ± 0.02
- CC1=CC[C@@](C)(Cl)[C@@]1(C)S → C.CC1=C(S)C(C)(Cl)C=C1: 3.33 ± 0.09, 0.69 ± 0.03
- C#C/C(=C/C=C(\O)OC)SC → C.C#CC(=S)C=C=C(O)OC: 3.42 ± 0.09, 1.86 ± 0.03
- C/C=C(/C)C(C)(O)P → C.C/C=C(/C)C(=O)P: 3.87 ± 0.02, 0.20 ± 0.02
- C[C@@H](O)[C@H]1CC1=C=N → C.N=C=C1CC1C=O: 3.98 ± 0.02, 0.51 ± 0.02
- CC[C@@](C)(OC)[C@H](C)N → C.CC/C(OC)=C(\C)N: 5.05 ± 0.03, 0.63 ± 0.03